[R]CCl with methoxide (substitution at carbon): calculated barriers for 8 substituents R (gas phase, electronic energies; relative to the pair in contact; products in contact; lowest routes found; ±0.5 kcal/mol)

R = cyclobutyl: C[O-].ClCC1CCC1 → COCC1CCC1.[Cl-]

barrier, reaction energy (kcal/mol)
- 4-methoxyphenyl  1  -50
- H  2  -43
- ethyl  3  -44
- methyl  4  -42
- cyclobutyl  5  -45
- allyl  5  -44
- cyclopropyl  6  -43
- methylthio  13  -41